Computed reactant, transition state and product (electronic energies, gas phase; ±0.6 kcal/mol)

C=NC1(Cl)CCCO1 → ClC/N=C1/CCCO1 ([1,3] shift of a group)

16
reactant, positions in Å
C 1.347 2.505 0.332
N 0.591 1.585 0.759
C 0.133 0.529 -0.079
Cl 0.740 0.638 -1.851
C 0.524 -0.849 0.429
C -0.550 -1.728 -0.207
C -1.740 -0.769 -0.347
O -1.236 0.557 -0.101
H 1.687 2.567 -0.700
H 1.660 3.265 1.037
H 0.427 -0.818 1.513
H 1.540 -1.120 0.160
H -0.225 -2.076 -1.184
H -0.792 -2.592 0.407
H -2.517 -0.945 0.394
H -2.179 -0.795 -1.342

16
transition state, 34 kcal/mol above the reactant
C 1.363 2.407 -0.071
N 0.740 1.497 0.567
C 0.088 0.414 0.348
Cl 0.085 2.233 -2.481
C 0.486 -0.963 0.782
C -0.453 -1.817 -0.069
C -1.654 -0.898 -0.242
O -1.108 0.448 -0.164
H 1.759 2.214 -1.061
H 1.528 3.355 0.427
H 0.278 -1.062 1.849
H 1.544 -1.139 0.618
H 0.001 -2.018 -1.036
H -0.719 -2.758 0.402
H -2.387 -0.992 0.557
H -2.141 -0.966 -1.209

16
product, -9 kcal/mol relative to the reactant
C 0.808 2.511 -0.289
N 1.087 1.318 0.459
C 0.354 0.315 0.215
Cl -0.606 3.398 0.385
C 0.454 -1.026 0.883
C -0.271 -1.937 -0.102
C -1.294 -0.981 -0.697
O -0.649 0.305 -0.699
H 0.565 2.317 -1.332
H 1.644 3.195 -0.206
H -0.077 -0.973 1.836
H 1.487 -1.289 1.083
H 0.413 -2.279 -0.877
H -0.735 -2.804 0.361
H -2.192 -0.910 -0.081
H -1.577 -1.205 -1.721

Changing bonds at start, saddle and product (Å; atoms numbered as listed): C3–Cl4 1.88, 3.36, 3.23; C1–Cl4 2.94, 2.73, 1.80


NC1=C=CCN=C1C=O → C#C/C(N)=C(/C=O)N=C (ring opening)

15
reactant, positions in Å
N 0.479 -1.588 1.421
C -0.196 -0.558 0.836
C -1.520 -0.449 0.581
C -1.998 0.114 -0.534
C -0.994 0.360 -1.624
N 0.302 0.820 -1.077
C 0.630 0.455 0.103
C 1.960 0.916 0.586
O 2.470 0.507 1.605
H -0.083 -2.285 1.876
H 1.348 -1.355 1.873
H -2.975 0.574 -0.603
H -0.754 -0.515 -2.235
H -1.341 1.135 -2.304
H 2.455 1.649 -0.068

15
transition state, 24 kcal/mol above the reactant
N 0.377 -1.249 1.820
C -0.098 -0.645 0.720
C -1.497 -0.644 0.459
C -2.133 -0.098 -0.493
C -0.841 0.728 -1.701
N 0.236 1.059 -1.000
C 0.722 0.201 -0.075
C 2.049 0.587 0.425
O 2.668 0.021 1.311
H -0.287 -1.609 2.483
H 1.343 -1.088 2.072
H -3.053 -0.199 -1.037
H -0.896 -0.263 -2.150
H -1.273 1.520 -2.301
H 2.469 1.461 -0.094

15
product, -6 kcal/mol relative to the reactant
N 0.261 -1.271 1.605
C -0.129 -0.448 0.596
C -1.524 -0.497 0.276
C -2.716 -0.564 0.102
C -0.305 0.837 -2.051
N 0.387 1.285 -1.081
C 0.740 0.419 -0.031
C 2.073 0.639 0.499
O 2.608 -0.029 1.376
H -0.448 -1.637 2.212
H 1.209 -1.150 1.939
H -3.761 -0.616 -0.079
H -0.608 -0.206 -2.137
H -0.600 1.524 -2.835
H 2.596 1.494 0.048

Changing bonds at start, saddle and product (Å; atoms numbered as listed): C4–C5 1.50, 1.95, 3.52


COC(C)(C#CO)C(O)O → COC(C)=C=CO.O=CO (loss of formic acid)

20
reactant, positions in Å
C 2.214 -0.180 -1.101
O 0.933 0.418 -1.090
C 0.118 0.147 0.047
C 0.855 0.372 1.363
C -1.027 1.059 -0.071
C -1.979 1.782 -0.193
O -3.051 2.531 -0.315
C -0.411 -1.302 -0.034
O -1.159 -1.543 -1.180
O -1.155 -1.527 1.137
H 2.172 -1.267 -1.009
H 2.645 0.066 -2.067
H 2.858 0.220 -0.316
H 1.324 1.354 1.348
H 1.620 -0.388 1.518
H 0.150 0.320 2.187
H -2.791 3.456 -0.328
H 0.433 -1.992 -0.086
H -1.762 -0.798 -1.294
H -1.587 -2.377 1.029

20
transition state, 38 kcal/mol above the reactant
C 2.424 -0.024 -0.854
O 1.127 0.519 -1.028
C 0.241 0.414 0.048
C 0.861 0.382 1.424
C -0.923 1.139 -0.149
C -2.088 1.070 -0.656
O -3.163 1.795 -0.971
C -0.578 -1.343 -0.152
O -1.573 -1.366 -0.964
O -0.822 -1.773 1.135
H 2.398 -1.085 -0.593
H 2.917 0.087 -1.815
H 2.991 0.513 -0.095
H 1.478 1.269 1.569
H 1.477 -0.503 1.569
H 0.075 0.371 2.170
H -2.962 2.727 -0.852
H 0.368 -1.726 -0.529
H -2.067 -0.243 -0.907
H -1.777 -1.872 1.197

20
product, -14 kcal/mol relative to the reactant
C 2.451 0.124 -0.031
O 1.263 0.621 -0.632
C 0.168 0.798 0.184
C 0.391 0.926 1.661
C -1.018 0.886 -0.375
C -2.212 0.914 -0.910
O -2.859 2.027 -1.376
C -0.553 -2.109 -0.967
O -1.708 -2.409 -1.082
O 0.242 -2.539 0.030
H 2.292 -0.864 0.400
H 3.176 0.053 -0.836
H 2.836 0.803 0.730
H 1.068 1.750 1.885
H 0.818 0.014 2.077
H -0.563 1.115 2.146
H -2.273 2.780 -1.264
H 0.007 -1.460 -1.642
H -2.812 0.023 -1.044
H -0.309 -3.102 0.592

Bond lengths, start to saddle to product (Å; atoms in order): C3–C8 1.54, 1.95, 3.21; O9–H19 0.96, 1.23, 2.67; C6–H19 2.81, 1.34, 1.08